Lowest calculated barriers found (gas phase, no zero-point energy; products apart, ions in contact; closed-shell steps only; machine-learned potential)

From C#CN(C)[C@@H]1S[C@@H]1C
1. C#CN(C)CC(C)=S; barrier 204 ± 2 kJ/mol   ΔE 2 ± 2 kJ/mol
2. C#CN(C)/C(S)=C\C; barrier 252 ± 9 kJ/mol   ΔE 10 ± 2 kJ/mol

* * *

From COC([O-])(F)CCBr
1. COC(=O)CCF.[Br-]; barrier 31 ± 3 kJ/mol   ΔE -117 ± 3 kJ/mol  (loss of bromide)
2. C=C.COC(=O)F.[Br-]; barrier 101 ± 3 kJ/mol   ΔE -49 ± 3 kJ/mol
3. COC(=O)CF.[CH2-]Br; barrier 377 ± 2 kJ/mol   ΔE 229 ± 2 kJ/mol

* * *

From CCCCC/C=C/O
1. CCCCCCC=O; barrier 261 ± 1 kJ/mol   ΔE -38 ± 1 kJ/mol  ([1,3] hydrogen shift)
2. C=CCC.C=CCO; barrier 264 ± 1 kJ/mol   ΔE 118 ± 1 kJ/mol

* * *

From COc1cccc([N+]#N)c1
1. C=[O+]C1=CC=CC1=C.N#N; barrier 262 ± 3 kJ/mol   ΔE 85 ± 3 kJ/mol  (loss of nitrogen)

* * *

From OC1NOC=C1CF
1. O=C[C@@]1(CF)N[C@H]1O; barrier 141 ± 9 kJ/mol   ΔE -89 ± 2 kJ/mol  ([1,3] shift of a group)
2. N=C(O)C(C=O)CF; barrier 167 ± 9 kJ/mol   ΔE -183 ± 2 kJ/mol
3. O=C[C@@]1(CF)N[C@@H]1O; barrier 188 ± 9 kJ/mol   ΔE -90 ± 2 kJ/mol  ([1,3] shift of a group)

* * *

From N#C/C(=C/Cl)OCC1CC1
1. C=C1CC1.N#CC(=O)CCl; barrier 233 ± 3 kJ/mol   ΔE 95 ± 3 kJ/mol
2. C=CCCC(Cl)C(=O)C#N; barrier 234 ± 3 kJ/mol   ΔE -90 ± 3 kJ/mol
3. N#C[C@@]1(CCl)OC[C@H]2C[C@H]21; barrier 422 ± 3 kJ/mol   ΔE -83 ± 3 kJ/mol